Easiest reactions found, calculated (gas phase, no zero-point energy; relative to separate molecules; products apart, ions in contact; closed-shell steps only)

Reactant: C=C(C)SCC.CC1(N2OO2)CO1
Product: CC/[S+]=C(\C)CON([O-])C1(C)CO1
Barrier: 13.0 ± 2.2 kcal/mol
Reaction energy: -41.1 ± 2.2 kcal/mol

Reactant: C=C(C)SCC.CC1(N2OO2)CO1
Product: CCSC1(C)CO[N+]1([O-])C1(C)CO1
Barrier: 13.2 ± 2.2 kcal/mol
Reaction energy: -66.5 ± 0.9 kcal/mol

Reactant: C=C(O)C(=O)/N=C\NNC
Product: C=C(O)/C(O)=N/C=N/NC
Barrier: 8.0 ± 0.7 kcal/mol
Reaction energy: +5.2 ± 0.7 kcal/mol

Reactant: C1NCSN1.NC1=NCCO1
Product: NC1(N2CNCS2)NCCO1
Barrier: 39.3 ± 0.8 kcal/mol
Reaction energy: -2.9 ± 0.8 kcal/mol

Reactant: C1NCSN1.NC1=NCCO1
Product: NC1(N2CNSC2)NCCO1
Barrier: 43.3 ± 0.8 kcal/mol
Reaction energy: -2.8 ± 0.8 kcal/mol

Reactant: C1NCSN1.NC1=NCCO1
Product: N/C(=N/CCO)N1CNCS1
Barrier: 60.8 ± 0.8 kcal/mol
Reaction energy: -1.7 ± 0.8 kcal/mol

Reactant: C1NCSN1.NC1=NCCO1
Product: N[C@]1([C@H]2NCNS2)NCCO1
Barrier: 63.4 ± 0.8 kcal/mol
Reaction energy: -6.3 ± 0.8 kcal/mol

Reactant: C=N/C=N/C(=O)OC(=O)O
Product: O=C(O)OC(=O)N1C=NC1
Barrier: 31.8 ± 0.7 kcal/mol
Reaction energy: +5.2 ± 0.7 kcal/mol

Reactant: N/C=C1\NCC(Cl)O1
Product: Cl.NC=C=NCC=O
Barrier: 43.1 ± 0.6 kcal/mol
Reaction energy: +33.6 ± 0.6 kcal/mol

Reactant: N/C=C1\NCC(Cl)O1
Product: Cl.N/C=C1\NC=CO1
Barrier: 48.6 ± 0.6 kcal/mol
Reaction energy: +16.9 ± 0.6 kcal/mol

Reactant: N/C=C1\NCC(Cl)O1
Product: N=CC1=NCC(Cl)O1.[H][H]
Barrier: 66.4 ± 0.6 kcal/mol
Reaction energy: +19.1 ± 0.6 kcal/mol

Reactant: C=C=C1CNCC1(C)C
Product: C=C(C)CNCC#CC
Barrier: 56.5 ± 0.7 kcal/mol
Reaction energy: +16.4 ± 0.6 kcal/mol

Reactant: C=C=C1CNCC1(C)C
Product: C=CC(=C)C(C)(C)C=N
Barrier: 75.8 ± 2.1 kcal/mol
Reaction energy: -5.2 ± 0.6 kcal/mol

Reactant: C=C=C1CNCC1(C)C
Product: C=CC12CN1CC2(C)C
Barrier: 85.9 ± 2.1 kcal/mol
Reaction energy: +16.5 ± 0.6 kcal/mol

Reactant: C=C=C1CNCC1(C)C
Product: C=C=CC(C)(C)CN=C
Barrier: 103.4 ± 0.6 kcal/mol
Reaction energy: +13.8 ± 0.6 kcal/mol

Reactant: C=C=C1CNCC1(C)C
Product: C=C=C(CN=C)C(C)C
Barrier: 106.2 ± 0.7 kcal/mol
Reaction energy: +14.6 ± 0.6 kcal/mol

Reactant: CC[C@H]1OC[C@@H]1O
Product: C/C=C/C(O)CO
Barrier: 64.1 ± 0.3 kcal/mol
Reaction energy: -9.9 ± 0.3 kcal/mol

Reactant: CC[C@H]1OC[C@@H]1O
Product: C=O.CC/C=C/O
Barrier: 65.8 ± 2.0 kcal/mol
Reaction energy: +10.4 ± 0.3 kcal/mol

Reactant: CC[C@H]1OC[C@@H]1O
Product: C=CO.CCC=O
Barrier: 68.2 ± 0.3 kcal/mol
Reaction energy: +2.5 ± 0.3 kcal/mol

Reactant: CC[C@H]1OC[C@@H]1O
Product: CCC1C=CO1.O
Barrier: 81.0 ± 0.3 kcal/mol
Reaction energy: +16.7 ± 0.3 kcal/mol

Reactant: CC[C@H]1OC[C@@H]1O
Product: CCC1=CCO1.O
Barrier: 81.9 ± 0.3 kcal/mol
Reaction energy: +14.8 ± 0.3 kcal/mol

Reactant: CC[C@H]1OC[C@@H]1O
Product: CCC(C=O)OC
Barrier: 82.2 ± 0.3 kcal/mol
Reaction energy: -7.4 ± 0.3 kcal/mol

Reactant: CSC(CC(C)=O)B(C)C
Product: C/C(O)=C/C1[S+](C)[B-]1(C)C
Barrier: 67.2 ± 0.7 kcal/mol
Reaction energy: +4.9 ± 0.7 kcal/mol

Reactant: COC1=NCS1.O=CCC(=S)Cl
Product: COC1=[NH+]CS1.O=C/C=C(/[S-])Cl
Barrier: 13.5 ± 0.8 kcal/mol
Reaction energy: +8.6 ± 0.8 kcal/mol

Reactant: COC1=NCS1.O=CCC(=S)Cl
Product: COC1=[NH+]CS1.O=C/C=C(\[S-])Cl
Barrier: 14.4 ± 0.8 kcal/mol
Reaction energy: -1.1 ± 0.8 kcal/mol

Reactant: COC1=NCS1.O=CCC(=S)Cl
Product: CO[C@]1(S[C@H](Cl)CC=O)N=CS1
Barrier: 32.9 ± 0.8 kcal/mol
Reaction energy: -8.8 ± 0.9 kcal/mol

Reactant: COC1=NCS1.O=CCC(=S)Cl
Product: CO[C@]1([C@](S)(Cl)CC=O)N=CS1
Barrier: 44.7 ± 0.8 kcal/mol
Reaction energy: -11.6 ± 0.8 kcal/mol

Reactant: COC1=NCS1.O=CCC(=S)Cl
Product: COC1(OCCC(=S)Cl)N=CS1
Barrier: 46.8 ± 0.8 kcal/mol
Reaction energy: -4.8 ± 0.8 kcal/mol

Reactant: COC1=NCS1.O=CCC(=S)Cl
Product: CO[C@]1([C@@H](O)CC(=S)Cl)N=CS1
Barrier: 48.6 ± 0.8 kcal/mol
Reaction energy: -12.2 ± 0.8 kcal/mol

Reactant: CC(N)(/N=C(\O)O[SiH3])[SiH2]O
Product: C/C(=N\C(=O)O[SiH3])[SiH2]O.N
Barrier: 16.0 ± 0.7 kcal/mol
Reaction energy: +7.6 ± 0.7 kcal/mol

Reactant: CC(N)(/N=C(\O)O[SiH3])[SiH2]O
Product: CC(N)(NC(=O)O[SiH3])[SiH2]O
Barrier: 36.9 ± 0.7 kcal/mol
Reaction energy: -13.4 ± 0.7 kcal/mol

Reactant: CC(N)(/N=C(\O)O[SiH3])[SiH2]O
Product: C/C(=N/C(=O)O[SiH3])[SiH](N)O.[H][H]
Barrier: 45.5 ± 0.7 kcal/mol
Reaction energy: -5.3 ± 0.7 kcal/mol

Reactant: CC(N)(/N=C(\O)O[SiH3])[SiH2]O
Product: CC(N)(N=C=O)[SiH2]O.O[SiH3]
Barrier: 57.1 ± 0.7 kcal/mol
Reaction energy: +8.9 ± 0.7 kcal/mol

Reactant: COC(S)(C=O)C(C)=O
Product: CO[C@]1(C=O)S[C@@]1(C)O
Barrier: 27.1 ± 0.6 kcal/mol
Reaction energy: +2.6 ± 0.6 kcal/mol

Reactant: COC(S)(C=O)C(C)=O
Product: CC(=O)C(=S)C=O.CO
Barrier: 38.1 ± 0.6 kcal/mol
Reaction energy: +17.5 ± 0.7 kcal/mol

Reactant: COC(S)(C=O)C(C)=O
Product: CO[C@]1(C(C)=O)S[C@H]1O
Barrier: 39.5 ± 0.6 kcal/mol
Reaction energy: +0.5 ± 0.6 kcal/mol

Reactant: COC(S)(C=O)C(C)=O
Product: C/C(O)=C(\S)C=O.C=O
Barrier: 53.8 ± 0.6 kcal/mol
Reaction energy: +12.6 ± 0.6 kcal/mol

Reactant: COC(S)(C=O)C(C)=O
Product: C=C=O.CO/C(S)=C/O
Barrier: 55.3 ± 0.6 kcal/mol
Reaction energy: +35.9 ± 0.6 kcal/mol

Reactant: COC(S)(C=O)C(C)=O
Product: COC(=S)C(C)=O.[C-]#[O+].[H][H]
Barrier: 60.0 ± 0.6 kcal/mol
Reaction energy: +19.3 ± 0.6 kcal/mol

Reactant: COC(S)(C=O)C(C)=O
Product: CC=O.COC(=S)C=O
Barrier: 70.8 ± 0.6 kcal/mol
Reaction energy: +12.0 ± 0.6 kcal/mol

Reactant: C=NC(O)(Br)CO
Product: Br.C=NC(=O)CO
Barrier: 14.7 ± 0.5 kcal/mol
Reaction energy: +4.8 ± 0.5 kcal/mol

Reactant: C=NC(O)(Br)CO
Product: C/N=C(/O)Br.C=O
Barrier: 50.4 ± 0.5 kcal/mol
Reaction energy: +12.3 ± 0.5 kcal/mol

Reactant: C=NC(O)(Br)CO
Product: C/N=C(\O)Br.C=O
Barrier: 53.4 ± 0.5 kcal/mol
Reaction energy: +16.2 ± 0.5 kcal/mol

Reactant: C=NC(O)(Br)CO
Product: OC1(Br)COCN1
Barrier: 55.9 ± 0.5 kcal/mol
Reaction energy: -8.1 ± 0.5 kcal/mol